Calculated reactions, lowest barriers found (electronic energies, gas phase; from a machine-learned potential)

Reactions of C=C1CC(=O)C(=O)C1O
→ C=C(C=O)CC(O)=C=O: Ea = 53.7 ± 0.4 kcal/mol, energy change 21.1 ± 0.4 kcal/mol
→ CC1(C=O)CC(=O)C1=O: Ea = 68.2 ± 0.5 kcal/mol, energy change 5.3 ± 0.4 kcal/mol
→ C=C1COC(=C=O)C1O: Ea = 70.6 ± 2.0 kcal/mol, energy change 31.6 ± 0.4 kcal/mol  ([3,3] sigmatropic shift)
→ C=C1C=C(O)C(=O)C1O: Ea = 72.5 ± 0.4 kcal/mol, energy change -7.5 ± 0.4 kcal/mol  ([1,3] hydrogen shift)
→ C=C1C[C@@]2(O)O[C@@H]1C2=O: Ea = 75.2 ± 0.4 kcal/mol, energy change 21.7 ± 0.4 kcal/mol
→ C=C(C)C1OC(=O)C1=O: Ea = 85.1 ± 0.5 kcal/mol, energy change 2.7 ± 0.4 kcal/mol
→ C=CCC(=O)C(=O)C=O: Ea = 92.2 ± 0.4 kcal/mol, energy change 12.6 ± 0.4 kcal/mol